Isomers, calculated energies in kcal/mol (gas phase, no zero-point energy; best shapes found; ±0.7 kcal/mol)

| isomer | energy |
|---|---|
| C/C=C1/OC(F)C/C1=C\O | 0.0 |
| C=CC1=C(CO)CC(F)O1 | 2.1 |
| C/C=C1/OC(F)C=C1CO | 3.4 |
| C=C1CC(F)O/C1=C/CO | 5.4 |
| C/C=C1/O[C@H](F)C[C@]12CO2 | 16.0 |
| OC[C@]12CC=C1O[C@H](F)C2 | 27.8 |

| isomer | energy |
|---|---|
| C=C/C=C(/C#N)C=C=O | 0.0 |
| C=CCC(=C=C=O)C#N | 22.2 |
| N#CC(=C=C=O)C1CC1 | 24.7 |
| N#C[C@]1(C#CO)[C@H]2C[C@H]21 | 63.5 |